Loss of acetylene: 4 computed examples (electronic energies, gas phase; products apart; closed-shell steps only; machine-learned potential)

barrier, reaction energy in eV
- C=CC(Br)C#CCC → C#C.CCC=C=CBr: 3.18 ± 0.02, +1.77 ± 0.02
- C=CCC(=O)CSC → C#C.C=C(O)CSC: 3.29 ± 0.02, +2.05 ± 0.02
- C=CCC#CN(O)C1(C)NN1 → C#C.C=C=CN(O)C1(C)NN1: 3.29 ± 0.03, +1.43 ± 0.03
- C=CBOC → BOC.C#C: 3.99 ± 0.02, +2.19 ± 0.02